Easiest reactions found, calculated (gas phase, no zero-point energy; relative to separate molecules; closed-shell steps only; from a machine-learned potential, ±0.8 kcal/mol)

# C#CCC(=O)/C=C(\O)C(F)(F)F
  C#CC/C(O)=C/C(=O)C(F)(F)F   reaction energy 3.0 kcal/mol, barrier 5.7 kcal/mol  ([1,5] hydrogen shift)

* * *

# N=CON=C=S.[C-]#[N+]C/C=N/C
  C/N=C/C/N=C\N=C/ON=C=S   reaction energy -19.1 kcal/mol, barrier 50.7 kcal/mol  (addition)

* * *

# CC1C(F)=C1C(=C=C=O)CO
  C=CC(F)=C=C(C=C=O)CO   reaction energy -33.6 kcal/mol, barrier 26.3 kcal/mol
  C[C@@H]1[C@@H](F)[C@]12OCC2=C=C=O   reaction energy -12.1 kcal/mol, barrier 65.9 kcal/mol

* * *

# C=NC1OC=C1S
  C=N/C=C(\S)C=O   reaction energy -27.3 kcal/mol, barrier 16.9 kcal/mol  (ring opening)
  C=N/C=C(/S)C=O   reaction energy -27.6 kcal/mol, barrier 20.9 kcal/mol  (ring opening)
  C=[NH+]C1OC=C1[S-]   reaction energy 29.8 kcal/mol, barrier 31.5 kcal/mol  ([1,4] hydrogen shift)